Calculated barriers for different R in [R]C1=CC(=O)C=CC1=O with hydrogen sulfide (addition) (gas phase, electronic energies; relative to separate molecules; lowest routes found; ±4 kJ/mol)

R = cyanomethyl: N#CCC1=CC(=O)C=CC1=O.S → N#CCC1=CC(=O)C(S)CC1=O

| R | barrier (kJ/mol) | reaction energy (kJ/mol) |
|---|---|---|
| methylthio | 227 | -53 |
| dimethylphosphino | 208 | -71 |
| cyanomethyl | 220 | -58 |
| bromo | 211 | -65 |
| fluoromethyl | 211 | -64 |
| acetoxy | 217 | -66 |
| difluoromethyl | 216 | -62 |
| trifluoromethoxy | 218 | -58 |
| 2-hydroxyethyl | 210 | -65 |